[1,3] hydrogen shift, calculated (electronic energies, gas phase; closed-shell steps only; ±0.6 kcal/mol)

(barrier, reaction energy; kcal/mol)
NC(=O)CSCc1ccc(N)cc1>>N=C(O)CSCc1ccc(N)cc1  47  12
O=C(O)CCSCC(=O)O>>O=C(O)CSCC=C(O)O  79  22
NC(=O)CSCc1cccs1>>N=C(O)CSCc1cccs1  49  12
N/N=C1\CC(=O)SN1>>NNC1=NSC(=O)C1  43  -8
C=[O+]CC(C)(C)C>>C/[O+]=C/C(C)(C)C  37  -13
CS(=O)(=O)CSCCO>>C=S(=O)(O)CSCCO  65  45
NCC1=CC(=C=O)C1>>NCC1=CC(C=O)=C1  71  27
COC(C)C(=O)CN(C)Cl>>COC(C)/C(O)=C/N(C)Cl  69  4
CS(=O)(=O)C1C=C1O>>C=S(=O)(O)C1C=C1O  63  46
CCCSCC(C)=O>>CCCS/C=C(\C)O  65  11
CN(CS)CN=O>>CN(/C=N/O)CS  57  -24
C=C=C/N=N/CC>>C=C=CN/N=C/C  66  0
C/N=C1/CCCOCO1>>CNC1=CCCOCO1  62  8
O=CCC(O)CC[SiH3]>>O/C=C\C(O)CC[SiH3]  74  8
C[C@@H]1S[C@@H](O)CC[C@H]1N>>C[C-]1S[C@@H](O)CC[C@H]1[NH3+]  70  66